Easiest reactions found, calculated (electronic energies, gas phase; products apart; ±0.6 kcal/mol)

**C/C=C/C(C)(C=N)C[SiH3]**
* C#N.CC/C=C(/C)C[SiH3], activation energy 43.8 kcal/mol, ΔE 7.3 kcal/mol  (loss of hydrogen cyanide)
* C=C[C@@H]1[C@H](N)[C@]1(C)C[SiH3], activation energy 54.7 kcal/mol, ΔE 10.9 kcal/mol
* C[C@@H]1C[C@@](C)(C=N)C[SiH2]1, activation energy 60.6 kcal/mol, ΔE -22.3 kcal/mol
* C=[SiH2].CC/C=C(/C)C=N, activation energy 65.5 kcal/mol, ΔE 39.0 kcal/mol
* C/C=C/C(C)(C)/C=N\[SiH3], activation energy 75.2 kcal/mol, ΔE -7.8 kcal/mol
* C[C@@H]1C[C@](C)(C[SiH3])C=N1, activation energy 84.7 kcal/mol, ΔE -16.1 kcal/mol
* C#N.C/C=C/C(C)C[SiH3], activation energy 94.5 kcal/mol, ΔE 10.0 kcal/mol  (loss of hydrogen cyanide)